Computed reactions, easiest found (electronic energies, gas phase; machine-learned potential, ±3 kJ/mol)

reactant: C=C(N)C(=N\C)/C(C)=C(/C)Br
product: C=NC(/C(C)=C(/C)Br)=C(\C)N
barrier: 148 kJ/mol
reaction energy: -9 kJ/mol

reactant: C=C(N)C(=N\C)/C(C)=C(/C)Br
product: C=C(Br)[C@]1(C)/C(=N/C)[C@]1(C)N
barrier: 255 kJ/mol
reaction energy: 92 kJ/mol

reactant: C=C(N)C(=N\C)/C(C)=C(/C)Br
product: C/N=C(C(C)=N)/C(C)=C(/C)Br
barrier: 273 kJ/mol
reaction energy: -9 kJ/mol